Calculated reactions, lowest barriers found (gas phase, electronic energies; reactants and products apart; closed-shell steps only)

From COCSC(F)P

| product | barrier (kcal/mol) | reaction energy (kcal/mol) |
|---|---|---|
| COCSC=P.F | 46.6 ± 0.5 | 5.6 ± 0.5 |
| COCS.FC=P | 61.4 ± 0.5 | 22.7 ± 0.5 |
| COCF.PC=S | 62.9 ± 0.5 | 14.0 ± 0.5 |
| C.FC1POCS1 | 89.7 ± 0.5 | -19.9 ± 0.5 |

From CC(C)(F)C=S.O=CC1=CNC1

| product | barrier (kcal/mol) | reaction energy (kcal/mol) |
|---|---|---|
| CC(C)(F)CSC1(C=O)C=NC1 | 19.6 ± 0.8 | -24.5 ± 0.8 |

From Cc1ccc(CN=C=O)cc1

| product | barrier (kcal/mol) | reaction energy (kcal/mol) |
|---|---|---|
| C=C1C=CC(C)=CC1OC#N | 57.0 ± 0.8 | 51.9 ± 0.8 |
| CC1=CC2C(=O)NC=C2C=C1 | 90.5 ± 0.8 | 16.1 ± 0.8 |

From COC(=O)CN=C=O.F

| product | barrier (kcal/mol) | reaction energy (kcal/mol) |
|---|---|---|
| COC(=O)CNC(=O)F | 32.2 ± 0.6 | -18.1 ± 0.6 |
| CO.O=C=NCC(=O)F | 41.0 ± 0.6 | 12.2 ± 0.6 |
| COC(=O)C/N=C(/O)F | 42.0 ± 0.6 | 3.3 ± 0.6 |

From O=C=NCC1CO1.O=CO

| product | barrier (kcal/mol) | reaction energy (kcal/mol) |
|---|---|---|
| O=COC(=O)NCC1CO1 | 10.9 ± 0.7 | -13.0 ± 0.7 |
| O=CO/C(O)=N\CC1CO1 | 19.6 ± 0.7 | 6.1 ± 0.7 |
| O=C(/N=C\C1CO1)OCO | 51.9 ± 0.7 | 6.1 ± 0.7 |

From [N-]=[N+]=N/C=C/C(F)F

| product | barrier (kcal/mol) | reaction energy (kcal/mol) |
|---|---|---|
| FC(F)C1C=N1.N#N | 33.2 ± 2.1 | -26.2 ± 0.6 |
| FC(F)C1C=NN=N1 | 34.2 ± 0.6 | -4.5 ± 0.6 |
| N=NN=C=CC(F)F | 67.9 ± 0.6 | 26.7 ± 0.6 |
| FC(F)[C@@H]1[C@H]2N=NN21 | 78.0 ± 0.6 | 44.2 ± 0.6 |
| F.[N-]=[N+]=NC=C=CF | 81.0 ± 0.6 | 37.9 ± 0.6 |